Calculated reactions, lowest barriers found (gas phase, electronic energies; reactants and products apart; closed-shell steps only; machine-learned potential)

# C=C1O/C1=C1\CCO1
- C#C/C(O)=C1/CCO1: barrier 2.41 ± 0.01 eV, energy change -0.81 ± 0.01 eV
# CSC(=S)Cl.Cn1onc(N)c1=N
- CSC(=S)Nc1non(C)c1=N.Cl: barrier 1.23 ± 0.04 eV, energy change -0.32 ± 0.04 eV
- CSC(Cl)Sn1on(C)c(=N)c1=N: barrier 1.99 ± 0.04 eV, energy change 0.73 ± 0.04 eV  (addition)
- CSC(Cl)SNc1non(C)c1=N: barrier 2.81 ± 0.04 eV, energy change 0.00 ± 0.04 eV  (addition)
# C1=CONC=N1.CCC(F)=C=O
- CC[C@@]1(F)C(=O)[C@@H]2C=N[C@H]1NO2: barrier 0.61 ± 0.04 eV, energy change -2.15 ± 0.04 eV  ([4+2] cycloaddition)
- CC[C@@]1(F)C(=O)N[C@@H]2N=C[C@H]1O2: barrier 1.21 ± 0.04 eV, energy change -4.53 ± 0.04 eV
# CCPF.COCC(C)O
- CC(C)O.CCP(F)OC: barrier 3.32 ± 0.03 eV, energy change -1.30 ± 0.03 eV
- C=O.CC(C)O.CCPF: barrier 3.70 ± 0.03 eV, energy change 0.45 ± 0.03 eV  (loss of formaldehyde)
- C.CCP(F)OCC(C)O: barrier 3.75 ± 0.03 eV, energy change -1.50 ± 0.03 eV
# C1=C(N2CN2)C1.C=C1COC1Cl
- ClC1OC=C1CC1(N2CN2)CC1: barrier 1.15 ± 0.04 eV, energy change -2.27 ± 0.04 eV  (addition)
# C#C[C@@]12CC[C@@H](C1)O2
- C#CC(=C)CCC=O: barrier 1.90 ± 0.09 eV, energy change -0.57 ± 0.01 eV
- C#CC(=O)CCC=C: barrier 2.35 ± 0.09 eV, energy change -0.47 ± 0.01 eV
- C#CC1(O)CC=CC1: barrier 3.02 ± 0.02 eV, energy change -0.73 ± 0.01 eV